Isomers by computed energy, eV (gas phase, electronic energies; best shapes found; machine-learned potential)

| isomer | energy |
|---|---|
| CC#CC(=O)P | 0.00 |
| CC#CC(O)=P | 0.16 ± 0.02 |
| C=C=C=C(O)P | 0.77 ± 0.02 |

---

| isomer | energy |
|---|---|
| CCC(C=O)CC(C)=O | 0.00 |
| CCC(C=O)CCC=O | 0.32 ± 0.02 |
| CCC(C=O)/C=C/CO | 0.86 ± 0.02 |
| CC[C@@H](C=O)C[C@H]1CO1 | 1.26 ± 0.02 |
| CC/C(=C\O)CC1CO1 | 1.63 ± 0.02 |

---

| isomer | energy |
|---|---|
| CC(=O)OCC=O | 0.00 |
| O=CCOCC=O | 1.30 ± 0.01 |
| O=C1COC1CO | 1.42 ± 0.01 |
| O=CCOC1CO1 | 1.98 ± 0.01 |
| O/C=C/OC1CO1 | 2.37 ± 0.01 |
| O=CCO[C]CO | 3.45 ± 0.01 |

---

| isomer | energy |
|---|---|
| C#CCCC(C=O)CC=O | 0.00 |
| C#CCC/C(C=O)=C/CO | 0.42 ± 0.02 |
| C#CCC[C@@H](C=O)[C@@H]1CO1 | 0.97 ± 0.02 |
| O[C@H]1C=C=CC[C@@H]1[C@@H]1CO1 | 1.59 ± 0.02 |

---

| isomer | energy |
|---|---|
| CC1(N)N=NCC1=O | 0.00 |
| CC(=N)C(=O)CN=N | 0.61 ± 0.03 |
| CC1([NH3+])N=NC=C1[O-] | 0.99 ± 0.02 |

---

| isomer | energy |
|---|---|
| CC/C(=C\SC)C(=O)NC | 0.00 |
| CCC(C)(C=S)C(=O)NC | 0.06 ± 0.03 |
| CC/C(=C(/O)NC)C1CS1 | 1.12 ± 0.03 |